Loss of hydrogen sulfide: 10 computed examples (electronic energies, gas phase; closed-shell steps only)

barrier in kJ/mol
CCCC(C)(S)CCl → C=C(CCl)CCC.S: 294 ± 3
CCC1(S)CCONC1 → CCC1=CCONC1.S: 298 ± 3
O/C(CCl)=C(\Cl)CS → C=C(Cl)C(=O)CCl.S: 254 ± 2
C/C(S)=C(/C)[SiH2][SiH2]C(C)Cl → C=C=C(C)[SiH2][SiH2]C(C)Cl.S: 320 ± 3
CC(C)=C(CO)CS → C=C(C)C(=C)CO.S: 225 ± 2
CCOC(C)(C)S → C=C(C)OCC.S: 216 ± 2
C=C=C(Br)SNC(C)S → C=C=C(Br)S/N=C/C.S: 197 ± 3
C=C(C)CC(N)(S)S → C=C(C)CC(N)=S.S: 144 ± 2
C[C@H](S)[C@@H](F)C(C)(C)CNO → C=CC(F)C(C)(C)CNO.S: 313 ± 9
CCC(C)(S)OC=O → C=C(CC)OC=O.S: 289 ± 2